Computed activation energies (electronic energies, gas phase; relative to separate molecules; from a machine-learned potential)

reaction, barrier (eV)
C=CC(=C)C.CC(=O)OP(=O)(O)O >> C=CC(C)(C)OP(=O)(O)OC(C)=O  1.23 ± 0.04
C=CC(=C)C.CC(=O)OP(=O)(O)O >> CC(=O)OP1(O)(O)CC=C(C)CO1  2.37 ± 0.04
CC#CCC(=O)OP(=O)(O)O.CS >> CC#CCC(O)(OP(=O)(O)O)SC  1.80 ± 0.04
CC(=O)OP(=O)(O)O.CS >> CSC(C)(O)OP(=O)(O)O  1.63 ± 0.03
CS.O=C(Cc1ccc([N+](=O)[O-])cc1)OP(=O)(O)O >> C[S-].O=C(Cc1ccc([N+](=O)O)cc1)OP(=O)(O)O  1.80 ± 0.11
CC(=O)OP(=O)(O)O.CO >> COC(C)(O)OP(=O)(O)O  1.42 ± 0.03
CC(=O)OP(=O)(O)O.CN=[N+]=[N-] >> CN1N=NOC1(C)OP(=O)(O)O  0.88 ± 0.04
CC(=O)OP(=O)(O)O.CN=[N+]=[N-] >> CC(=O)OP1(O)(O)N=NN(C)O1  2.21 ± 0.04